Isomers, calculated energies in kJ/mol (gas phase, electronic energies; best shapes found; ±3 kJ/mol)

CC1CCNC1=S  0
CC1=C(S)NCC1  80
CC1=C([S-])[NH2+]CC1  134
CC1C[CH-][NH+]=C1S  202
C=C(C)/C(S)=[NH+]/[CH2-]  245

C[C@]1(CS)OC[C@@H](O)O1  0
COC(C)(CS)OC=O  26
CC(O)(CS)OCC=O  38

C=C(CBr)OC(=O)CC  0
C=C1COC(Br)(CC)O1  39
CCC1OC/C(=C\Br)O1  70
CCC1OC/C(=C/Br)O1  71

O=C=NC/C=C/C(=O)O  0
N=C1C=CC(C(=O)O)O1  17
C=CC(OC#N)C(=O)O  132
C=CC(OC#N)=C(O)O  209

ClC1CCCSC1  0
ClCC1CCCS1  13
ClCC1CCSC1  18
CC(Cl)CCC=S  79
C=CCC(Cl)CS  93

C[C@H]1[C@H](N)CN=N[C@H]1Cl  0
C=NN[C@@H](Cl)[C@@H](C)C=N  19
C=NNC(Cl)/C(C)=C/N  24
C[C@H]1[C@H]([NH3+])C=N[N-][C@H]1Cl  183

C/C=N/C1=C(O)C(=S)ONO1  0
CC/N=c1/o[nH]oc(=S)c1=O  25
CC/N=C(/ON=O)C(O)=C=S  59

C=CC1CNC(=N)O1  0
NC/C=C/CN=C=O  3
NC[C@H]1C[C@@H]1N=C=O  28
C=CC(CN)OC#N  98

O=C=NC/C=C/CO  0
O=C=NC/C=C\CO  3
C=CC1COC(=N)O1  13
O=C=N[C@H]1C[C@@H]1CO  22
C=CC(CO)OC#N  98

C=CC(OC#N)c1ccc(Cl)cc1  0
N#COC1(c2ccc(Cl)cc2)CC1  21
C=C/C(OC#N)=C1/C=CC(Cl)=CC1  112
N#CO[C@H]1C2=C[C@@H]3C[C@H]1[C@H]2C=C3Cl  248